Computed reactions, easiest found (gas phase, no zero-point energy; reactants and products apart; closed-shell steps only)

product, barrier, reaction energy (eV)

C=C1NNC(CC)C1=C
CCC1NNC2=C1CC2	2.43 ± 0.03	+1.07 ± 0.03
C=C1C(C)=NNC1CC	2.62 ± 0.03	-0.73 ± 0.03
C=C1NN[C@@H]2[C@H](C)[C@]12C	3.27 ± 0.09	+0.33 ± 0.03
C=C1NN2[C@@H](CC)[C@@]12C	4.09 ± 0.03	+1.22 ± 0.03


C=C=CC1=NN/C1=C\O
C=C=CC1=NC(O)C1=N	1.38 ± 0.09	-1.06 ± 0.03
C=C1C=C2N=[NH+][C-]2C1O	2.27 ± 0.03	+0.98 ± 0.03
C=C=CC1=[NH+][N-]/C1=C\O	2.34 ± 0.03	+0.81 ± 0.03
C=C=CC1=C(C=O)NN1	2.84 ± 0.03	-0.21 ± 0.03
C#CC=C=NN/C=C\O	3.44 ± 0.03	+0.37 ± 0.03
C=C/C=C1N=NC/1=C\O	3.68 ± 0.03	-0.59 ± 0.03


CCC(=O)C(C)CC(=N)N
CC[C@@]1(O)N=C(N)C[C@@H]1C	1.79 ± 0.03	-0.24 ± 0.03
C=CCC(=N)N.CCC=O	3.76 ± 0.03	+1.40 ± 0.03
CCC(=O)C(C)C.N=C=N	4.26 ± 0.03	+1.03 ± 0.03
CCC(=O)C(C)C.N#CN	4.71 ± 0.03	+0.88 ± 0.03


NC1(C(=O)O)CCCC1
N.O=C(O)C1=CCCC1	2.97 ± 0.03	+0.55 ± 0.03
N=C1CCCC1.O.[C-]#[O+]	3.18 ± 0.03	+1.34 ± 0.03
NC1CCCC1.O=C=O	3.35 ± 0.03	-0.08 ± 0.03
N[C@@]12CC[C@@H](C1)C2(O)O	4.17 ± 0.03	+1.34 ± 0.03
CCCCC(=N)C(=O)O	4.48 ± 0.03	+0.51 ± 0.03


C=C[C@@]1(F)[C@H](C)[C@@H]1O
C/C=C(F)\C(C)=C\O	2.31 ± 0.09	-0.75 ± 0.02
C=C/C(F)=C/C(C)O	2.76 ± 0.09	-0.70 ± 0.02
C=C=C1[C@@H](O)[C@H]1C.F	3.63 ± 0.02	+1.32 ± 0.02


C=C(Cl)C(C)F.CC(S)/C=C/O
C[C@@H](S)[C@@H](C=O)[C@@](C)(Cl)[C@@H](C)F	1.43 ± 0.04	-1.27 ± 0.04
C/C(S)=C/[C@@H](O)C[C@H](Cl)[C@H](C)F	1.54 ± 0.04	-1.22 ± 0.04
C/C(S)=C/[C@@H](O)C[C@@H](Cl)[C@@H](C)F	1.59 ± 0.04	-1.11 ± 0.04
C/C(F)=C(/Cl)C[C@@H](CO)[C@@H](C)S	1.71 ± 0.04	-0.89 ± 0.04
C/C(S)=C\[C@@H](O)C[C@H](Cl)[C@H](C)F	1.78 ± 0.04	-1.13 ± 0.04
C[C@H](F)[C@@](C)(Cl)O/C=C/[C@@H](C)S	2.26 ± 0.04	-0.87 ± 0.04
C[C@@H](/C=C/O)SC[C@H](Cl)[C@@H](C)F	2.28 ± 0.04	-1.00 ± 0.04
C[C@H](F)[C@H](Cl)CO/C=C/[C@@H](C)S	2.49 ± 0.04	-0.69 ± 0.04


C=N[C@@H]1C2=C[C@H]21
C#C/C=C\N=C	0.48 ± 0.02	-2.18 ± 0.02
C1=C[C@@H]2N=C[C@H]12	1.15 ± 0.02	-1.92 ± 0.02
C#N.C1=C2CC12	1.30 ± 0.02	-0.06 ± 0.02


C=C(Br)C(N)=O.CC(=S)C(O)Cl
C[C@@]1([C@@H](O)Cl)OC(N)=C(Br)CS1	0.60 ± 0.04	-0.34 ± 0.04
C=C(S[C@@](C)(Br)C(N)=O)[C@@H](O)Cl	1.16 ± 0.04	-0.68 ± 0.04
C=C(Br)C(=O)N[C@@](C)(S)[C@H](O)Cl	1.48 ± 0.04	-0.54 ± 0.04
C=C(Br)C(=O)OC(Cl)C(C)=S.N	1.67 ± 0.04	+0.40 ± 0.04
N/C(O)=C(\Br)CCC(=S)C(O)Cl	1.94 ± 0.04	-0.06 ± 0.04
CC(=S)[C@@H](Cl)OC[C@@H](Br)C(N)=O	2.35 ± 0.04	-0.54 ± 0.04


CCC(=O)O[SiH](C)C
CCC=O.C[Si](C)=O	2.57 ± 0.02	+2.05 ± 0.02
C/C=C(/O)O[SiH](C)C	3.23 ± 0.03	+1.13 ± 0.02
CC=C=O.C[SiH](C)O	3.29 ± 0.02	+1.70 ± 0.02
C[Si]1(C)CCC(=O)O1.[H][H]	3.34 ± 0.02	+0.67 ± 0.02
C/C=C(\O)O[SiH](C)C	3.45 ± 0.02	+1.10 ± 0.02
C.C[SiH]1CCC(=O)O1	3.84 ± 0.02	+0.51 ± 0.02
C=C.C[SiH](C)OC=O	4.64 ± 0.03	+1.43 ± 0.02


FC(F)(Cl)CBr
Cl.FC(F)=CBr	2.84 ± 0.02	+1.15 ± 0.02
FCC(F)(Cl)Br	3.06 ± 0.02	+0.50 ± 0.02
F.F/C(Cl)=C/Br	3.23 ± 0.02	+1.08 ± 0.02
F.F/C(Cl)=C\Br	3.23 ± 0.02	+1.07 ± 0.02
FC(F)C(Cl)Br	4.19 ± 0.02	+0.21 ± 0.02


C/C(F)=C/N.CC#CC(=N)Cl
CC(=C=C(N)Cl)C(C)(F)C=N	0.90 ± 0.03	-0.81 ± 0.03
CC#CC(=N)N/C=C(/C)F.Cl	1.07 ± 0.03	-0.57 ± 0.03
CC(=C=C([NH-])Cl)C(C)(F)C=[NH2+]	1.14 ± 0.04	+0.99 ± 0.04
C=C(F)[C@@H](N)[C@@](N)(Cl)C#CC	1.57 ± 0.03	-0.62 ± 0.03


C#CN(CS)OC(C)C
C=C=NCS.CC(C)=O	1.24 ± 0.03	-1.96 ± 0.03
CC(C)ON1[C]CSC1	1.29 ± 0.03	-0.58 ± 0.03
C=C1SCN1OC(C)C	2.74 ± 0.03	-1.08 ± 0.03